Calculated relative energies of isomers, kcal/mol (electronic energies, gas phase; best shapes found; machine-learned potential, ±0.5 kcal/mol)

BrC1=COC=CC1  0.0
OC1C=CC=C1Br  0.8
BrC1=CC=COC1  1.4
O=C/C=C\C=C\Br  4.1
Br[C@@H]1C=C[C@H]2O[C@@H]12  10.7

---

C[C@@H]1C=C(P)[C@@H](N)O1  0.0
C[C@@H](O)[C@H](P)C=C=N  20.5
C[C@@H](O)[C@H](P)C#CN  30.7